Lowest calculated barriers found (electronic energies, gas phase; reactants and products apart; closed-shell steps only)

# CC(P)CC=N.S=C1C=NC2=CC2=N1

| product | reaction energy (kJ/mol) | barrier (kJ/mol) |
|---|---|---|
| CC(CC=N)PSC1=CN=C2C=C2N1 | -130 ± 4 | 100 ± 9 |
| C[C@H](P)/C=C\NS[C@H]1C=NC2=CC2=N1 | -4 ± 4 | 140 ± 4 |

* * *

# C=C(N)CF.OP1COCO1

| product | reaction energy (kJ/mol) | barrier (kJ/mol) |
|---|---|---|
| CC(N)(CF)OP1COCO1 | -66 ± 3 | 98 ± 3 |
| NC(CF)COP1COCO1 | -34 ± 3 | 261 ± 3 |

* * *

# C[C@H]1N(C)CC[C@]12C=N2

| product | reaction energy (kJ/mol) | barrier (kJ/mol) |
|---|---|---|
| C[C@@H]1[C@H](C#N)CCN1C | -174 ± 3 | 183 ± 9 |

* * *

# C=C[C@](N)(Cl)[C@H](C)N

| product | reaction energy (kJ/mol) | barrier (kJ/mol) |
|---|---|---|
| C=CC(=N)C(C)N.Cl | +66 ± 2 | 111 ± 2 |
| C=C=C(N)C(C)N.Cl | +140 ± 2 | 158 ± 2 |
| C/C=C(\N)Cl.C=CN | +101 ± 2 | 256 ± 3 |
| C[C@@H]1N[C@@H](C)C1(N)Cl | +24 ± 2 | 320 ± 2 |
| C[C@H]1N[C@@H](C)[C@@]1(N)Cl | +28 ± 2 | 408 ± 2 |

* * *

# NC/C(Br)=C(F)/C([SiH3])=C\Br

| product | reaction energy (kJ/mol) | barrier (kJ/mol) |
|---|---|---|
| F[SiH3].NCC(Br)=C=C=CBr | +4 ± 3 | 203 ± 3 |
| Br.NC=C=C(F)/C([SiH3])=C\Br | +112 ± 3 | 327 ± 3 |
| C=N.FC(=C/Br)/C([SiH3])=C\Br | +108 ± 3 | 340 ± 3 |

* * *

# C=COC(=O)O

| product | reaction energy (kJ/mol) | barrier (kJ/mol) |
|---|---|---|
| C=CO.O=C=O | -18 ± 1 | 183 ± 1 |
| C#C.O=C(O)O | +121 ± 1 | 245 ± 1 |
| O=CCC(=O)O | -23 ± 1 | 258 ± 1 |

* * *

# CN[C@H](O)[C@H](C)S

| product | reaction energy (kJ/mol) | barrier (kJ/mol) |
|---|---|---|
| CC(S)C=O.CN | +65 ± 2 | 165 ± 2 |
| CN/C=C(\C)S.O | +62 ± 2 | 234 ± 2 |
| C/N=C/C(C)S.O | +48 ± 2 | 246 ± 2 |
| C=CC(O)NC.S | +106 ± 2 | 302 ± 2 |
| CNC(O)CCS | +14 ± 2 | 354 ± 2 |
| C.CNC(O)C=S | +90 ± 2 | 389 ± 9 |

* * *

# C#CC(C)(C)/C(=C\F)C(C)C

| product | reaction energy (kJ/mol) | barrier (kJ/mol) |
|---|---|---|
| C=C=C(C)C.CC(C)=C=CF | +129 ± 3 | 271 ± 3 |

* * *

# C[C@H]1CN[C@@H]1[C@@H](Cl)N=O

| product | reaction energy (kJ/mol) | barrier (kJ/mol) |
|---|---|---|
| CC1C=NC1.O/N=C/Cl | +39 ± 3 | 119 ± 3 |
| C[C@H]1C[NH2+][C@@H]1/C(Cl)=N\[O-] | +102 ± 3 | 204 ± 3 |
| CC1CN/C1=C/N=O.Cl | +8 ± 3 | 269 ± 3 |
| C/C=C/C(Cl)N=O.C=N | +63 ± 3 | 276 ± 9 |
| C=CCNCC(Cl)N=O | +11 ± 3 | 394 ± 3 |

* * *

# CC[C@H]1C(=N)[C@@]1(C)F

| product | reaction energy (kJ/mol) | barrier (kJ/mol) |
|---|---|---|
| C=C(F)/C(N)=C\CC | -83 ± 2 | 200 ± 9 |
| CC[C@@H](C#N)[C@H](C)F | -179 ± 2 | 319 ± 2 |

* * *

# CC1=COC(O)S1

| product | reaction energy (kJ/mol) | barrier (kJ/mol) |
|---|---|---|
| C/C(S)=C/OC=O | -10 ± 2 | 143 ± 3 |
| C/C(=C/O)SC=O | -2 ± 2 | 161 ± 2 |
| CC(=S)COC=O | -14 ± 2 | 169 ± 2 |
| CC1=[S+][C-](O)OC1 | +207 ± 9 | 303 ± 2 |

* * *

# O=C1CC2CN2O1

| product | reaction energy (kJ/mol) | barrier (kJ/mol) |
|---|---|---|
| C=CN=C.O=C=O | -165 ± 2 | 206 ± 2 |
| O=C(O)CC1C=N1 | -73 ± 2 | 237 ± 2 |
| O=NC1CC(=O)C1 | +89 ± 2 | 292 ± 2 |
| OC1=CC2CN2O1 | +99 ± 2 | 341 ± 2 |